Computed reactions, easiest found (electronic energies, gas phase; reactants and products apart; closed-shell steps only)

C1=N[C@]23C[C@]12CS3
- C=C1C=NC(=S)C1: activation energy 0.89 ± 0.09 eV, reaction energy -2.96 ± 0.02 eV
- C1=NC2=CC1CS2: activation energy 2.43 ± 0.02 eV, reaction energy +0.05 ± 0.02 eV

CN1CCC(N)=N1
- CN1CCC(=N)N1: activation energy 2.47 ± 0.02 eV, reaction energy +0.35 ± 0.02 eV  ([1,3] hydrogen shift)
- C[NH+]1CC=C(N)[N-]1: activation energy 2.49 ± 0.02 eV, reaction energy +1.60 ± 0.02 eV  (hydrogen shift)
- C=NCCC(=N)N: activation energy 3.42 ± 0.02 eV, reaction energy -0.30 ± 0.02 eV
- CCN(C)N=C=N: activation energy 4.40 ± 0.02 eV, reaction energy +1.12 ± 0.02 eV

C/C(CO)=N/C=O
- CC1=NC(O)OC1: activation energy 1.52 ± 0.02 eV, reaction energy -0.26 ± 0.02 eV
- CC(=N)COC=O: activation energy 3.07 ± 0.02 eV, reaction energy -0.32 ± 0.02 eV

C[C@]12C[C@H](O)[C@H]1N2
- CC1=[NH+][CH-]C(O)C1: activation energy 1.95 ± 0.09 eV, reaction energy +0.10 ± 0.02 eV  (ring opening)
- C=C(C)NCC=O: activation energy 3.30 ± 0.02 eV, reaction energy -1.07 ± 0.02 eV
- CC1(C)NC1C=O: activation energy 3.33 ± 0.02 eV, reaction energy -0.82 ± 0.02 eV
- C[C@]12C=C[C@H]1N2.O: activation energy 3.37 ± 0.02 eV, reaction energy +1.27 ± 0.02 eV  (loss of water)

Cc1sncc1CC(N)=O
- Cc1sncc1CC(=N)O: activation energy 1.99 ± 0.03 eV, reaction energy +0.47 ± 0.03 eV  ([1,3] hydrogen shift)
- C=C1C=NSC1C.N=C=O: activation energy 3.06 ± 0.03 eV, reaction energy +1.66 ± 0.03 eV  (loss of isocyanic acid)
- CC1=C2CC(=O)NC2NS1: activation energy 3.50 ± 0.03 eV, reaction energy +0.90 ± 0.03 eV
- Cc1cnsc1C.N=C=O: activation energy 3.75 ± 0.03 eV, reaction energy +0.71 ± 0.03 eV  (loss of isocyanic acid)
- C[C@]12NC(=O)C[C@@H]1C=NS2: activation energy 3.82 ± 0.03 eV, reaction energy +1.21 ± 0.03 eV

C[B-]12C3CC(=O)C1(N)[NH+]32
- C[B-]1=CCC(=O)C(N)=[NH+]1: activation energy 1.42 ± 0.03 eV, reaction energy -0.82 ± 0.03 eV
- CB1N2CCC(=O)C12N: activation energy 2.06 ± 0.03 eV, reaction energy -0.26 ± 0.03 eV
- CBC1(N)N=CCC1=O: activation energy 2.27 ± 0.03 eV, reaction energy +0.18 ± 0.03 eV

CP1C=CC1S.[SiH3]/C=C1\CN1
- CP1[C@H]([C@H]([SiH3])C2=NC2)C[C@H]1S: activation energy 1.40 ± 0.04 eV, reaction energy -1.28 ± 0.03 eV  (addition)
- CP1[C@H](S)C[C@@H]1[C@H]([SiH3])C1=CN1: activation energy 2.06 ± 0.03 eV, reaction energy +0.25 ± 0.03 eV  (addition)

CNC(=S)B1C=C[SiH](C)N1C
- C/N=C(/S)B1C=C[SiH](C)N1C: activation energy 1.68 ± 0.03 eV, reaction energy +0.61 ± 0.03 eV  ([1,3] hydrogen shift)
- C/N=C1\SB2[C@H]1C[Si@@H](C)N2C: activation energy 3.00 ± 0.03 eV, reaction energy -0.05 ± 0.03 eV
- C/N=C1\SB2[C@H]1C[Si@H](C)N2C: activation energy 3.03 ± 0.03 eV, reaction energy -0.05 ± 0.03 eV
- C/N=C\SB1C=C[SiH](C)N1C: activation energy 3.08 ± 0.03 eV, reaction energy 0.00 ± 0.03 eV
- CN1[SiH](C)[NH+](C)C(=S)[B-]12C=C2: activation energy 3.95 ± 0.03 eV, reaction energy +2.80 ± 0.03 eV